Calculated barriers (gas phase, no zero-point energy; closed-shell steps only; from a machine-learned potential, ±0.5 kcal/mol)

From CSCC(O)(S)C#N
- CSCC(=S)C#N.O: Ea = 41.4 kcal/mol
- CSCC(=O)C#N.S: Ea = 48.5 kcal/mol
- CSCC(=O)S.[C-]#[NH+]: Ea = 56.7 kcal/mol
- CSCC1(O)SC1=N: Ea = 67.1 kcal/mol
- CSC.N#CC(O)=S: Ea = 77.7 kcal/mol

From C=CC(C)(O)C#N
- C=CC(C)=O.[C-]#[NH+]: Ea = 58.7 kcal/mol
- C[C@@H]1O[C@]1(C)C#N: Ea = 69.5 kcal/mol
- CC(C)C(=O)C#N: Ea = 74.5 kcal/mol
- C#C.CC(O)=C=N: Ea = 86.0 kcal/mol
- C=CC1(O)CC1=N: Ea = 116.1 kcal/mol